Reactions found by calculation (electronic energies, gas phase; machine-learned potential)

N=[C:1]1[C@@H]2[C@H:3]([S:2]1)[S:4]2 → N=[C:1]1C([CH:3]=[S:2])[S:4]1 (rearrangement): broken C1-S2, C3-S4; formed C1-S4; Ea = 38.5 ± 0.4 kcal/mol   energy change 6.4 ± 0.4 kcal/mol

N=[C:1]1[S:2][C@H:3]2S[C@@H:4]12 → N=[C:1]=[CH:4]S[CH:3]=[S:2] (rearrangement): broken C1-S2, C3-C4; Ea = 43.0 ± 0.4 kcal/mol   energy change 9.1 ± 0.4 kcal/mol

N=C1S[C@H:1]2[C@@H]1[S:2]2 → N=C1[S+]=[CH:1]C1[S-:2] (ring opening): broken C1-S2; Ea = 46.5 ± 2.0 kcal/mol   energy change 46.2 ± 2.0 kcal/mol

S1C(=[NH:1])[C@@H:2]2S[C@H]12 → S1C([NH2:1])=[C:2]2SC12 ([1,3] hydrogen shift): broken C2-H3; formed N1-H3; Ea = 77.8 ± 0.5 kcal/mol   energy change 40.0 ± 0.5 kcal/mol

S1[C@@H]2S[C@@H:3]2[C:2]1=[NH:1] → S(C1S[CH2:3]1)[C:2]#[N:1] (rearrangement): broken N1-H4, C2-C3; formed C3-H4; Ea = 87.2 ± 0.4 kcal/mol   energy change -8.1 ± 0.4 kcal/mol